Easiest reactions found, calculated (gas phase, no zero-point energy; relative to separate molecules; products apart, ions in contact; closed-shell steps only)

# N#COC(=O)[C@@]12O[C@@H]1P2
* N#COC(=O)C(=O)C=P, barrier 83 ± 3 kJ/mol; ΔE = -169 ± 3 kJ/mol
* N#COC(=O)C1(O)C=P1, barrier 180 ± 3 kJ/mol; ΔE = -134 ± 3 kJ/mol
# COCOS(=O)(=O)[O-]
* COC=O.O=[SH](=O)[O-], barrier 300 ± 2 kJ/mol; ΔE = 0 ± 2 kJ/mol
* C=O.C=O.O=[SH](=O)[O-], barrier 316 ± 3 kJ/mol; ΔE = 110 ± 2 kJ/mol
* C=O.COS(=O)(=O)[O-], barrier 332 ± 2 kJ/mol; ΔE = 36 ± 2 kJ/mol
* O=S1([O-])(O)COCO1, barrier 374 ± 2 kJ/mol; ΔE = 202 ± 2 kJ/mol
* COC=O.O=S([O-])O, barrier 375 ± 2 kJ/mol; ΔE = 16 ± 2 kJ/mol
# N#CC(CN)Cc1ccc(Cl)cc1
* C=N.N#CCCc1ccc(Cl)cc1, barrier 315 ± 4 kJ/mol; ΔE = 96 ± 4 kJ/mol
* N=C=C(CN)Cc1ccc(Cl)cc1, barrier 390 ± 4 kJ/mol; ΔE = 112 ± 4 kJ/mol
# CCC(C)(COC)N[SiH3]
* CCC(C)(C)N[SiH2]OC, barrier 313 ± 3 kJ/mol; ΔE = -175 ± 3 kJ/mol
* C/C=C(/C)COC.N[SiH3], barrier 339 ± 3 kJ/mol; ΔE = 78 ± 3 kJ/mol
* C.C/C=C(\C)N[SiH3].C=O, barrier 408 ± 3 kJ/mol; ΔE = 110 ± 3 kJ/mol
* CC.COC/C(C)=N\[SiH3], barrier 411 ± 3 kJ/mol; ΔE = 90 ± 3 kJ/mol
# BC1=COC1.N#CC1C[SiH2]1
* B(/N=C\C1C[SiH2]1)C1=COC1, barrier 61 ± 3 kJ/mol; ΔE = -146 ± 3 kJ/mol
* B[C@@H]1CO[C@H]1N=C=C1C[SiH2]1, barrier 174 ± 3 kJ/mol; ΔE = 55 ± 3 kJ/mol
* BC1=CO[C@@H]1/N=C/[C@@H]1C[SiH2]1, barrier 211 ± 3 kJ/mol; ΔE = -32 ± 3 kJ/mol
# CC(=O)NCO[N+](=O)[O-]
* C=NC(C)=O.O=[N+]([O-])O, barrier 133 ± 3 kJ/mol; ΔE = 118 ± 3 kJ/mol
* C=N.CC(=O)O[N+](=O)[O-], barrier 175 ± 3 kJ/mol; ΔE = 129 ± 3 kJ/mol
* C=O.CC(=N)O[N+](=O)[O-], barrier 242 ± 3 kJ/mol; ΔE = 170 ± 3 kJ/mol
* C=O.CC(=O)N[N+](=O)[O-], barrier 271 ± 3 kJ/mol; ΔE = 65 ± 3 kJ/mol
# CSC1(C)CO1.SC1CC=CC1
* C[C@@H]1C[C@H](S)C[C@@H]1S[C@]1(C)CO1, barrier 335 ± 4 kJ/mol; ΔE = -91 ± 4 kJ/mol
# CC(C)[C@@H](C#N)C[C@@H]1CO1
* CC(=O)CC(C#N)C(C)C, barrier 258 ± 9 kJ/mol; ΔE = -123 ± 3 kJ/mol
* CC(C)C(C#N)CCC=O, barrier 258 ± 9 kJ/mol; ΔE = -100 ± 3 kJ/mol
# NCCOS(=O)(=O)[O-]
* C=CN.O=S(=O)([O-])O, barrier 214 ± 2 kJ/mol; ΔE = 5 ± 2 kJ/mol
* NCC=O.O=S([O-])O, barrier 322 ± 3 kJ/mol; ΔE = 76 ± 2 kJ/mol
* NCC=O.O=[SH](=O)[O-], barrier 330 ± 2 kJ/mol; ΔE = 54 ± 2 kJ/mol
# CO[C@@H]1SCO[C@@H]1C#N
* COCC(C#N)OC=S, barrier 293 ± 3 kJ/mol; ΔE = 28 ± 3 kJ/mol
* COC(C=C=N)SC=O, barrier 303 ± 3 kJ/mol; ΔE = 59 ± 3 kJ/mol
# CSC(C#N)CCC#N
* C=S.N#CCCC=C=N, barrier 235 ± 3 kJ/mol; ΔE = 211 ± 3 kJ/mol
* C=C(C#N)SC.C=C=N, barrier 285 ± 3 kJ/mol; ΔE = 204 ± 3 kJ/mol
* CSC(C#N)CC=C=N, barrier 310 ± 3 kJ/mol; ΔE = 111 ± 3 kJ/mol
# C/C=N/C(Br)(OC)C(C)=O
* CO/C(=N/C(C)Br)C(C)=O, barrier 101 ± 3 kJ/mol; ΔE = -12 ± 3 kJ/mol
* C=CN1[C@@](C)(O)[C@]1(Br)OC, barrier 225 ± 3 kJ/mol; ΔE = 123 ± 3 kJ/mol
* C=O.CC/N=C(/Br)C(C)=O, barrier 238 ± 3 kJ/mol; ΔE = 92 ± 3 kJ/mol
* CC(=O)C(=O)N(C)C(C)Br, barrier 260 ± 3 kJ/mol; ΔE = -90 ± 3 kJ/mol
* C/C=N/C(Br)=C(/C)O.C=O, barrier 281 ± 3 kJ/mol; ΔE = 79 ± 3 kJ/mol